Isomers, calculated energies in eV (gas phase, electronic energies; best shapes found; from a machine-learned potential)

| isomer | energy |
|---|---|
| C=C1C[C@@H](C)[C@@H](N)C1=C | 0.00 |
| C=CC/C(C)=C(\C)C=N | 0.51 ± 0.03 |
| C=CCC(=C)/C(C)=C/N | 0.57 ± 0.03 |
| CC1=C2CC(C2)CC1N | 2.11 ± 0.03 |

| isomer | energy |
|---|---|
| CC1CNC(=O)OC1 | 0.00 |
| C=C(C)COC(N)=O | 0.34 ± 0.02 |
| N[C@]12C[C@H](CO1)CO2 | 0.97 ± 0.02 |
| CC1COC(=N)OC1 | 1.09 ± 0.02 |
| C=C(C)COC(=N)O | 1.19 ± 0.02 |
| CC(C=O)COC=N | 1.29 ± 0.02 |
| CC(CO)COC#N | 1.73 ± 0.02 |

| isomer | energy |
|---|---|
| C/C(F)=C1\SCC1(C)Cl | 0.00 |
| CC1=C(C(C)(F)Cl)SC1 | 0.04 ± 0.03 |
| C/C(F)=C1/[C-](C)C[S+]1Cl | 2.40 ± 0.09 |

| isomer | energy |
|---|---|
| FPC#CCS | 0.00 |
| C=C=C(F)PS | 0.63 ± 0.02 |
| F[C@@H]1P[C@]12CS2 | 0.76 ± 0.02 |
| FC(=C=P)CS | 0.96 ± 0.02 |
| FC(P)=C=CS | 1.24 ± 0.02 |
| FC1=C(CS)P1 | 1.35 ± 0.02 |